Computed activation energies (gas phase, electronic energies; relative to separate molecules; closed-shell steps only)

product, barrier (kcal/mol)

COCSCC(=[NH2+])[BH2-]Br
COCS.[NH+]#CC[BH2-]Br	63.0 ± 0.6
COCSC(=[NH2+])C[BH2-]Br	78.1 ± 0.6
COCSC/C=[NH+]\[BH2-]Br	84.9 ± 0.6

---

C=C/N=C(/Cl)CCCC
CCC1CCN=C(Cl)C1	103.7 ± 0.7

---

C=N[C@@H]1C=C[C@@](O)(Cl)O1
C=NC1C=CC(=O)O1.Cl	15.2 ± 0.6  (loss of hydrogen chloride)
C=Nc1ccc(O)o1.Cl	24.1 ± 0.6  (loss of hydrogen chloride)
C=N/C=C/C(Cl)C(=O)O	34.0 ± 0.6
C=NC(O)/C=C\C(=O)Cl	46.1 ± 0.6
C#N.OC1(Cl)CC=CO1	50.1 ± 0.6  (loss of hydrogen cyanide)

---

CC/C(C)=C(\O)NNC
C=N.CCC(C)C(=N)O	33.3 ± 0.7
CC/C(C)=C(\[O-])[NH2+]NC	39.0 ± 0.6  ([1,3] hydrogen shift)
C=C(CC)C(=N)O.CN	42.6 ± 2.1  (loss of methylamine)
CCC(C)/C(O)=N/NC	59.9 ± 0.6  ([1,3] hydrogen shift)
C.C=C(C)C(=O)NNC	64.0 ± 0.6  (loss of methane)
CCC(C)=C=NNC.O	67.7 ± 0.6  (loss of water)

---

C/N=C(/N)C(Br)C(=O)PNC
C/N=P/[C@@H](O)[C@@H](Br)/C(N)=N\C	28.6 ± 0.8
Br.C=N/C(N)=C\C(=O)PNC	56.6 ± 0.8  (loss of hydrogen bromide)
CNP[C@@]1(O)[C@H](Br)C(=N)N1C	59.1 ± 0.8
C/N=C(N)\C(Br)=C(\O)PNC	66.4 ± 0.8  ([1,3] hydrogen shift)
C/N=C(/N)CBr.CNP=C=O	66.7 ± 0.8

---

CC(CCO)ON
C=CCCO.NO	68.7 ± 0.5
C=CC(C)ON.O	74.3 ± 0.5  (loss of water)
C=O.CC(C)ON	94.9 ± 0.5  (loss of formaldehyde)

---

C=C=C=C1SS1.S=C/C(Br)=C/Cl
S=C1C#CCC(Cl)/C(Br)=C/SS1	3.6 ± 2.2

---

BOC(S)CCC
CCC/C=[O+]/[BH2-]S	24.9 ± 0.5  ([1,3] shift of a group)
CCC/C=[O+]\[BH2-]S	30.6 ± 0.5  ([1,3] shift of a group)
CCCC1OBS1.[H][H]	40.0 ± 0.5  (loss of hydrogen)
C[C@@H]1BO[C@@H](S)C1.[H][H]	44.9 ± 0.5  (loss of hydrogen)
BO.CCCC=S	45.9 ± 0.5
BO.CC/C=C/S	62.8 ± 0.5
BO/C=C/CC.S	67.6 ± 0.5  (loss of hydrogen sulfide)
BOC(=S)CCC.[H][H]	81.2 ± 0.5  (loss of hydrogen)

---

CN(P)/N=C/C(C)(F)C[SiH2]F
CN([PH-])/[NH+]=C/C(C)(F)C[SiH2]F	47.7 ± 0.8  ([1,3] hydrogen shift)

---

C#CC1COC1.CCCOCF
CCCO/C(=C\CF)C1COC1	78.0 ± 0.8

---

CCCC(CC)(CBr)NC
C.CC[C@@]1(CBr)C[C@H](C)N1	103.5 ± 2.1  (loss of methane)
CC.CCC/C(CBr)=N\C	103.6 ± 0.7  (loss of ethane)
CCCC(N)(CBr)CCC	108.7 ± 0.7

---

C=CC1CN=CCC1=O
C=NC1CC=CC(=O)C1	48.6 ± 0.7  ([3,3] sigmatropic shift)
C[C@@H]1[C@H]2CN1C=CC2=O	56.8 ± 0.6
C1=NCC2CCOC2=C1	61.6 ± 2.1
C=C/C=C/N=C\CC=O	74.4 ± 0.7
C=CCC/N=C\C=C=O	84.9 ± 0.6